Calculated reaction energies (electronic energies, gas phase; relative to separate molecules; ±1 kcal/mol)

CN=C=CC=O.O=c1ooooo1
- CN(C#CC=O)C1(O)OOOOO1: ΔE 7.8 kcal/mol  (addition)